Calculated reactions, lowest barriers found (electronic energies, gas phase; products apart)

From N[C@H]1O[C@H]2C[C@@H]1C=N2
→ C1=CN=CC1.NC=O: barrier 140 ± 2 kJ/mol   ΔE = -2 ± 2 kJ/mol
→ N=C[C@H]1C=N[C@@H](O)C1: barrier 210 ± 2 kJ/mol   ΔE = -9 ± 2 kJ/mol
→ NC(=O)C1CC=NC1: barrier 252 ± 2 kJ/mol   ΔE = -109 ± 2 kJ/mol
→ CC1=NC=CC(N)O1: barrier 306 ± 9 kJ/mol   ΔE = -43 ± 2 kJ/mol